Isomers by computed energy, kcal/mol (gas phase, no zero-point energy; best shapes found; machine-learned potential)

C[Si](C)(C)c1ccc(CF)[nH]1  0.0
C[Si](C)(C)C1C=CC(CF)=N1  12.5 ± 0.8
C[Si](C)(C)C1C=C/C(=C/F)N1  26.1 ± 0.8
C[Si](C)(C)C=C=CC(=N)CF  41.8 ± 0.8

CC(=O)Nc1ccc[nH]1  0.0
CC(=O)NC1=NCC=C1  9.4 ± 0.6
C/C(O)=N/c1ccc[nH]1  11.0 ± 0.6
C/C([O-])=N/C1=CC=C[NH2+]1  50.4 ± 0.6
C/C([O-])=N/C1C=CC=[NH+]1  53.6 ± 0.6
CC([O-])/N=C1\C=CC=[NH+]1  75.9 ± 2.1

C=CC(=C)OCN  0.0
NCOC=C1CC1  22.2 ± 0.5
C=C1CC1OCN  27.1 ± 0.5

C=CCC(Cl)C[S-]  0.0
C=CC[C-](Cl)CS  45.8 ± 0.5
C=CCSC[CH-]Cl  49.2 ± 0.5

COC(F)COB(F)F  0.0
COC/C=[O+]\[B-](F)(F)F  0.4 ± 0.6
C[O+](C1CO1)[B-](F)(F)F  14.5 ± 0.6

C=Cc1ccc(CC)[nH]1  0.0
C=CC1=NC(CC)C=C1  14.7 ± 0.6
C=CC1C=CC(CC)=N1  18.1 ± 0.6